Computed reactions and their energies (gas phase, electronic energies; products apart; closed-shell steps only; from a machine-learned potential)

OC1NCCC2=C1C2

| product | reaction energy (kJ/mol) |
|---|---|
| NCCC1=C(C=O)C1 | -36 ± 2 |
| C=C1C/C1=C\O.C=N | 82 ± 2 |
| C1=NCCC2=C1C2.O | 43 ± 2 |
| O=CNCCC1=CC1 | -81 ± 2 |
| C1=C2CC2=CNC1.O | 53 ± 2 |
| C1=C2C=C2CCN1.O | 96 ± 2 |

* * *

N#C[C@@H]1C[C@@H]1N

| product | reaction energy (kJ/mol) |
|---|---|
| N=C=CCC=N | 66 ± 2 |
| N#CCCC=N | -51 ± 2 |
| NC1CC=C=N1 | 241 ± 9 |
| CC(C#N)C=N | -43 ± 2 |

* * *

COCC#CON

| product | reaction energy (kJ/mol) |
|---|---|
| C=C=CON.C=O | 4 ± 2 |
| COC/C=C1/NO1 | -65 ± 2 |

* * *

CC1CCSC=N1

| product | reaction energy (kJ/mol) |
|---|---|
| C/C=N/C=S.C=C | 190 ± 2 |
| C/C=N\C=S.C=C | 182 ± 2 |
| [C-]#[N+]C(C)CCS | 85 ± 2 |
| C=CCCSC=N | 81 ± 2 |
| C=CC(C)/N=C\S | 93 ± 2 |
| C=NC(C)CC=S | 106 ± 2 |
| C=CC(C)NC=S | 45 ± 2 |

* * *

C=C(C[Si@@H](C)O)[C@H](O)[SiH3]

| product | reaction energy (kJ/mol) |
|---|---|
| C=C1C[Si@@](C)(O)O[C@@H]1[SiH3].[H][H] | -71 ± 3 |
| C=C(C)C(O)[SiH3].C[Si-]=[OH+] | 179 ± 3 |
| C[Si@@H](O)C[C@]1(C)[SiH2][C@H]1O | 44 ± 3 |
| C=C(C)C(O)[SiH3].C[SiH]=O | 176 ± 3 |

* * *

CCC(=O)CC(C)C=N

| product | reaction energy (kJ/mol) |
|---|---|
| CC[C@@]1(O)C[C@@H](C)C=N1 | -17 ± 3 |
| CC/C(O)=C/C(C)C=N | 56 ± 3 |
| CC.CC1C=NC(=O)C1 | 20 ± 3 |
| C#N.C=CC.CCC=O | 173 ± 3 |
| C#N.CCCC(=O)CC | 47 ± 3 |

* * *

C=CN1NCC1(C)F

| product | reaction energy (kJ/mol) |
|---|---|
| C=CN1NC=C1C.F | 88 ± 2 |
| C=CN1NCC1=C.F | 84 ± 2 |
| C=C(F)CN/N=C/C | -28 ± 2 |
| C=[C-]N1[NH2+]CC1(C)F | 283 ± 2 |

* * *

CO/N=C(/CCl)N(C)O

| product | reaction energy (kJ/mol) |
|---|---|
| CON/C(=C/Cl)N(C)O | 63 ± 3 |
| C=O.CN(O)C(=N)CCl | -85 ± 3 |
| C=N/C(CCl)=N\OC.O | -95 ± 3 |